Calculated reaction energies (electronic energies, gas phase; closed-shell steps only; ±2 kJ/mol)

Start: C=C(C)C[C@H]1S[C@H]1C

| product | reaction energy (kJ/mol) | kind |
|---|---|---|
| C=C(C)C/C=C(\C)S | 11 |  |